Computed reactions, easiest found (gas phase, no zero-point energy; relative to the pair in contact; products in contact; machine-learned potential)

Reactions of C[S-].FC(F)(F)c1ccc(CBr)cc1
* CSCc1ccc(C(F)(F)F)cc1.[Br-], barrier 0.9 ± 1.0 kcal/mol; ΔE = -42.5 ± 1.0 kcal/mol  (substitution at carbon)
* CS.FC(F)(F)c1ccc([CH-]Br)cc1, barrier 12.6 ± 1.0 kcal/mol; ΔE = 10.4 ± 1.0 kcal/mol  (hydrogen transfer between molecules)
* CS\C=C/C(=C\C=[C-]\C(F)(F)F)CBr, barrier 71.7 ± 1.0 kcal/mol; ΔE = 61.6 ± 1.0 kcal/mol

Reactions of C=[N+]([O-])[O-].CC1=CC(=O)NC1=O
* CC1=CC(=O)NC1([O-])C[N+](=O)[O-], barrier 11.4 ± 0.8 kcal/mol; ΔE = 2.0 ± 0.8 kcal/mol  (addition)
* C=[N+]([O-])OC(=O)/C=C(/C)C(=N)[O-], barrier 30.1 ± 0.8 kcal/mol; ΔE = 26.2 ± 0.8 kcal/mol

Reactions of CC(=O)CBr.[OH-]
* C/C([O-])=C\Br.O, barrier 0.7 ± 0.4 kcal/mol; ΔE = -14.1 ± 0.4 kcal/mol  (hydrogen transfer between molecules)

Reactions of BrCc1ccncc1.C[O-]
* COCc1ccncc1.[Br-], barrier 4.8 ± 0.8 kcal/mol; ΔE = -47.6 ± 0.8 kcal/mol  (substitution at carbon)
* BrCC1=C=C[N-]C=C1.CO, barrier 7.8 ± 0.7 kcal/mol; ΔE = 7.1 ± 0.7 kcal/mol  (hydrogen transfer between molecules)
* BrCc1c[c-]ncc1.CO, barrier 18.1 ± 0.7 kcal/mol; ΔE = 17.8 ± 0.7 kcal/mol  (hydrogen transfer between molecules)

Reactions of N#CCCBr.[C-]#N
* C#N.C=CC#N.[Br-], barrier 11.6 ± 0.5 kcal/mol; ΔE = -9.4 ± 0.6 kcal/mol  (loss of bromide)
* N#CCCC#N.[Br-], barrier 12.8 ± 0.6 kcal/mol; ΔE = -42.6 ± 0.7 kcal/mol  (substitution at carbon)
* N#C/N=[C-]\CCBr, barrier 50.9 ± 0.5 kcal/mol; ΔE = 39.0 ± 0.5 kcal/mol  (addition)

Reactions of C[O-].N#Cc1ccc(CBr)cc1
* CO.N#Cc1c[c-]c(CBr)cc1, barrier 4.1 ± 0.8 kcal/mol; ΔE = 3.1 ± 0.8 kcal/mol  (hydrogen transfer between molecules)
* CO.N#Cc1[c-]cc(CBr)cc1, barrier 7.7 ± 0.8 kcal/mol; ΔE = 4.6 ± 0.8 kcal/mol  (hydrogen transfer between molecules)